Calculated relative energies of isomers, kcal/mol (electronic energies, gas phase; best shapes found; ±0.6 kcal/mol)

CC(=O)NC/C=N/O < CC(=O)NC/C=[NH+]/[O-] < C/C(O)=N\C/C=N/O < C=C1NCC(NO)O1 ≈ C=C(O)NC/C=N/O
0.0, 10.9, 13.4, 26.8, 26.8

---

CS/C=C(\C=O)C(C)(C)O < CS/C=C1\C(O)OC1(C)C < CO/C=C(\C=S)C(C)(C)O < CSC1OC=C1C(C)(C)O
0.0, 15.1, 15.8, 26.3

---

C=C1N=C(C)OCO1 < C=C1NC(=C)OCO1 < C=C1OCOC2CN12
0.0, 14.3, 37.2

---

C/C(=N\O)S(C)(=O)=O < CC([NH+]=O)=S(C)(=O)[O-] < C=S(=O)(O)/C(C)=N/O
0.0, 8.0, 45.3

---

C/C=C(/C)C(=O)C(N)O < C/C=C(/C)[C@@]1(O)O[C@@H]1N < CC1=C([C@@H](N)O)O[C@@H]1C < C/C=C(/C)[C@@]1(O)N[C@H]1O
0.0, 18.6, 23.4, 25.2

---

O[C@@H]1C[C@H](S)C=N1 < O[C@@H]1N=CC[C@@H]1S < O=C/N=C\CCS < N=CCC(S)C=O < O[C@@H]1N[C@H]2C[C@@H]1S2 < OC/N=C\CC=S
0.0, 0.8, 7.6, 9.0, 14.3, 24.8

---

CC1=C(O)CNCC1C < C=NC/C(O)=C(/C)CC < CNCC(C)C(C)=C=O
0.0, 16.5, 18.0

---

O=C(Cl)C/C(=N\S)OCF < O=C(CCl)/C(=N\S)OCF < O=C(CCl)/C(=[NH+]\[S-])OCF < OC(=C/Cl)/C(=N\S)OCF
0.0, 11.7, 23.6, 24.1

---

N=[NH+]/C(=C/[O-])CCN < NCCC1(C=O)NN1 < NCC[C@@]12NN1[C@@H]2O < NCC[C-]1N[NH+]1C=O
0.0, 1.4, 26.9, 58.1

---

C=C(F)C(=O)C(C)C(C)C < CC(C)C1=C[C@@](C)(F)[C@H]1O < C=C(F)C(O)C(=C)C(C)C < C=C(C(C)C)[C@@H]1O[C@]1(C)F
0.0, 11.4, 14.3, 14.9